Hydrogen transfer between molecules, calculated barrier and reaction energy (gas phase, electronic energies; relative to separate molecules; products in contact; closed-shell steps only; machine-learned potential)

(barrier, reaction energy; kcal/mol)
C=C(C)C1=CC(=O)NC1=O.[CH2-][S+](C)C → C=C(C)C1=CC([O-])=NC1=O.C[S+](C)C: -5.6 ± 1.0, -20.3 ± 1.0
CC(C=N)CS.N=NCC1CC1 → CC(C=N)C[S-].N=[NH+]CC1CC1: 26.5 ± 0.8, +17.7 ± 0.8
C#CPNOC.FC1=C2CN2N=C1 → C#C[P-]NOC.FC1C=N[N+]2=C1C2: 30.9 ± 2.2, +20.5 ± 2.2
C=C(CO)N=O.CN/C(C)=N\O → C/C(CO)=N/[O-].CNC(C)=[N+]=O: 41.6 ± 2.2, +12.4 ± 2.2
CO/C=C\NO.Cc1cssc1=N → CC1=C([NH-])SSC1.CO/C=C\[NH+]=O: 44.7 ± 2.2, +36.2 ± 2.2
O=C(F)/C=C\F.ON1NN1 → ON1N=[NH+]1.[O-]/C(F)=C/CF: 53.2 ± 2.1, +43.1 ± 2.1